Calculated relative energies of isomers, kcal/mol (gas phase, electronic energies; best shapes found)

N#CC1=C[SiH](N)OCC1  0.0
CC/C(C#N)=C\[Si](N)=O  9.6 ± 0.6
N#C[C@@H]1CCO[Si@H]2N[C@@H]12  36.1 ± 0.6
N#C/C(=C/[SiH2]N)CC=O  45.2 ± 0.6
C=C(C#N)CCO[SiH]=N  48.1 ± 0.6
N=C=C1CCO[Si@@H]2N[C@H]12  62.6 ± 0.6

O=NOC1COC1=O  0.0
O=C1OCC1[N+](=O)[O-]  1.0 ± 0.6
O=C1OCC=[N+]([O-])O1  2.1 ± 0.6
O=C1OC/C1=[N+](\[O-])O  14.1 ± 0.6

CS[C@@]1(C)C[C@H]1C(=O)Br  0.0
CSC(C)(C=C=O)CBr  4.7 ± 0.6
CS/C(C)=C\C=C(/O)Br  7.0 ± 0.6
C=C(C/C=C(/O)Br)SC  13.9 ± 0.6

CCSC1=C(S)CCC1=N  0.0
C/C(S)=C1/SCCC12CN2  24.5 ± 0.7
C=C(S)/C(SCC)=C1\CN1  53.5 ± 0.7
C=C([S-])/C(=[S+]/CC)C1CN1  77.9 ± 2.1

C=C(C)C1COC1=O  0.0
C=C(C)C(=C=O)CO  13.3 ± 0.3
C=C(C)C1=C(O)OC1  26.6 ± 0.3

C[C@]1(N)S[C@@]1(C)ON  0.0
C=C(N)C(C)(S)ON  4.9 ± 0.6
C=C(ON)C(C)(N)S  9.1 ± 0.6

CCC1=NCCC1  0.0
C=C(CC)/N=C/C  17.4 ± 0.5
C=C/N=C(\C)CC  17.9 ± 0.5
C=CNC(=C)CC  21.0 ± 0.5
C=C(CC)N1CC1  37.5 ± 0.5
C=C([CH-]C)[NH+]1CC1  97.1 ± 0.5

C=C=C=C/C=C1/CC1CC  0.0
C=CC#CCC1=CC1CC  10.6 ± 0.4
C=C=C=C1C[C@@]12C[C@@H]2CC  16.1 ± 0.4
C=C=C=C1C=C1C(C)CC  16.8 ± 0.4
C=C=C=CCC1=CC1CC  19.8 ± 0.4
CCC1CCC#CC2=C1C2  29.6 ± 0.5
CCC1CC#CC2=C(C2)C1  30.0 ± 0.5

CC[C@@H]1CC[Si@@H](C)OS1  0.0
CC[C@@H]1C[C@H]([SiH2]C)OS1  45.2 ± 0.6
C/C=C/CC(OS)[SiH2]C  65.4 ± 0.6

CCC(N)(CS)/N=N/C  0.0
CC/C(N)=N/N(C)SC  1.3 ± 0.6
CCC1(CS)NN1NC  35.5 ± 0.6